Calculated barriers (gas phase, electronic energies; machine-learned potential, ±2 kJ/mol)

COCN(CN)[N+]#N
  COCN1C[NH2+]1.N#N   activation energy 77 kJ/mol
  C=O.CN(CN)[N+]#N   activation energy 282 kJ/mol
  C=O.C[NH2+]CN=[N+]=[N-]   activation energy 297 kJ/mol